Computed activation energies (gas phase, electronic energies; ±0.6 kcal/mol)

From C=CC([Se]C)N(C)C

| product | barrier (kcal/mol) | kind |
|---|---|---|
| C[Se][C@@H]1C[C@@H]1N(C)C | 49.4 |  |
| C/C=C/[Se]C.C=NC | 59.2 |  |
| C=[C-]C([Se]C)[NH+](C)C | 67.3 | [1,3] hydrogen shift |